Isomers, calculated energies in kcal/mol (gas phase, electronic energies; best shapes found; machine-learned potential, ±0.5 kcal/mol)

| isomer | energy |
|---|---|
| CCC1C=C(OC)SCC1 | 0 |
| C=CC(CC)CC(=S)OC | 5 |
| C=C(OC)SC/C=C/CC | 21 |
| C=CC(/C=C(/S)OC)CC | 24 |

| isomer | energy |
|---|---|
| CC1=CC(=O)[C@@H](O)[C@@H]1C | 0 |
| CC1=C(C)C(O)C(=O)C1 | 4 |
| CC1=CC(O)(O)C=C1C | 14 |
| CC1=CC(O)C(O)=C1C | 15 |
| CC1=C(C)C(O)C(O)=C1 | 16 |
| CC1=C(C)[C@@H]2O[C@]2(O)C1 | 24 |